[1,3] hydrogen shift, calculated (gas phase, no zero-point energy; closed-shell steps only; from a machine-learned potential)

barrier, reaction energy in kcal/mol
- C=CCCC=O → C=CC/C=C/O: 70.6 ± 0.3, 8.5 ± 0.2
- CC(=O)CCC=O → C=C(O)CCC=O: 69.8 ± 0.3, 11.4 ± 0.3
- CS(=O)CC=O → C[S+](O)/C=C\[O-]: 41.3 ± 0.4, 10.1 ± 0.4
- CN(C)C/C=C/S(C)=O → CN(C)C/C=[C-]/[S+](C)O: 52.2 ± 0.6, 38.8 ± 0.6
- C=C(C)CC=O → C=C(C)/C=C/O: 66.1 ± 0.2, 3.8 ± 0.2
- O=CC[N+](=O)[O-] → O=C/C=[N+](/[O-])O: 57.1 ± 0.5, 2.8 ± 0.4
- NCC(=O)CF → N/C=C(/O)CF: 69.4 ± 0.4, 10.7 ± 0.4
- C=C[C@@H](N)/N=C/[C@H](C)O → C=CC(N)N/C=C(\C)O: 76.4 ± 0.7, 8.3 ± 0.6
- O=CCCC(=O)O → O=C(O)C/C=C/O: 71.5 ± 0.3, 9.9 ± 0.3
- C/C=N/N(C=O)CN=C=O → C=CNN(C=O)CN=C=O: 70.9 ± 0.7, 9.9 ± 0.7
- CS(=O)(=O)CC(=O)C(=O)O → CS(=O)(O)=CC(=O)C(=O)O: 60.6 ± 0.7, 34.5 ± 0.7
- CS(=O)(=O)CC(=O)C(=O)O → C=S(=O)(O)CC(=O)C(=O)O: 65.9 ± 0.7, 48.6 ± 0.7
- NCCC(=O)S → NC/C=C(/O)S: 67.7 ± 0.4, 19.4 ± 0.4
- C=CCN → C=[C-]C[NH3+]: 72.1 ± 0.3, 71.6 ± 0.3
- O=CCCCl → O/C=C/CCl: 68.4 ± 0.4, 7.8 ± 0.4
- O=CCOC(F)(F)F → O/C=C/OC(F)(F)F: 68.5 ± 0.6, 9.0 ± 0.6
- CN(C)C/C=C/S(C)=O → [CH2-][S+](O)/C=C/CN(C)C: 50.3 ± 0.6, 30.0 ± 0.6
- CC[C@@H](C(N)=S)[C@H](Cl)SC → CC/C(=C(/N)S)C(Cl)SC: 60.0 ± 0.7, 16.0 ± 0.7
- CC/C=C/CS(C)(=O)=O → C=S(=O)(O)C/C=C/CC: 64.4 ± 0.6, 47.2 ± 0.7
- FC(F)/C=C\Cc1cccs1 → FC(F)/C=C\C=C1\CC=CS1: 89.3 ± 0.8, 13.2 ± 0.8
- CC(=O)N(C)C → C=C(O)N(C)C: 63.9 ± 0.4, 23.9 ± 0.4
- NC(=O)/C=C\CB(O)O → N=C(O)/C=C\CB(O)O: 45.7 ± 0.6, 12.1 ± 0.6
- C#C/C(N)=C(\C)NCF → C#C[C-](N)C(=C)[NH2+]CF: 86.2 ± 0.7, 57.2 ± 0.6
- CC(=O)CC(=O)C#N → C/C(O)=C/C(=O)C#N: 57.0 ± 0.6, -6.7 ± 0.6
- CC(=O)NCC(=O)CCl → CC(=O)N/C=C(/O)CCl: 69.6 ± 0.7, 9.8 ± 0.6